Calculated barriers (gas phase, no zero-point energy; relative to separate molecules; closed-shell steps only; machine-learned potential, ±0.6 kcal/mol)

reactant: COc1ccc(-[n:3]2[cH:2][cH:1][n:5][n:4]2)cc1
product: COc1ccc([NH:3][C:2]#[CH:1])cc1.[N:4]#[N:5]
bonds: broken C1-N5, C2-H6, N3-N4; formed N3-H6
barrier: 92.7 kcal/mol

reactant: O=C=[N:3][O:2]C1=C([NH2:1])C1
product: C1C(=[NH:1])C1=[O:2].O=C=[NH:3]
bonds: broken N1-H4, O2-N3; formed N3-H4
barrier: 3.4 kcal/mol

reactant: OC(O)C[CH:2]=[O:1].P1SSC(=[CH2:3])[CH2:4]1
product: OC(O)C[CH:2]([OH:1])[CH2:3]C1=[CH:4]PSS1
bonds: broken C4-H5; formed O1-H5, C2-C3
barrier: 29.5 kcal/mol

reactant: C=C1C[PH:3]SS1.OC(O)C[CH:2]=[O:1]
product: C=C1C[P:3]([O:1][CH2:2]CC(O)O)SS1
bonds: broken P3-H4; formed O1-P3, C2-H4
barrier: 49.4 kcal/mol

reactant: C1PSS[C:4]1=[CH2:3].OC(O)[CH2:2]C=[O:1]
product: OC(O)/[CH:2]=C\[O:1][CH2:3][CH:4]1CPSS1
bonds: broken C2-H5; formed O1-C3, H5-C4
barrier: 49.9 kcal/mol

reactant: C1PSS[C:3]1=[CH2:2].O=CCC(O)[OH:1]
product: O=CC[C@@H](O)[O:1][C@:3]1([CH3:2])CPSS1
bonds: broken O1-H4; formed O1-C3, H4-C2
barrier: 51.0 kcal/mol

reactant: ClCCO/[N:4]=[CH:3]/[N:2]=[NH:1]
product: ClCCO[NH:4][CH:3].[N:1]#[N:2]
bonds: broken N1-H5, N2-C3; formed N4-H5
barrier: 35.9 kcal/mol

reactant: ClCCO/N=[CH:2]/N=[NH:1]
product: ClCCON=[C:2]=N[NH2:1]
bonds: broken C2-H3; formed N1-H3
barrier: 62.8 kcal/mol

reactant: ClCCO/N=[CH:3]/[N:2]=[NH:1]
product: ClCCO[N+]#[C-:3].[H:4][H:5].[N:1]#[N:2]
bonds: broken N1-H4, N2-C3, C3-H5; formed H4-H5
barrier: 63.9 kcal/mol

reactant: N=N/[CH:1]=N/[O:2][CH2:3][CH2:4]Cl
product: Cl[CH:4]=[CH2:3].N=N[CH2:1]N=[O:2]
bonds: broken O2-C3, C4-H5; formed C1-H5
barrier: 65.1 kcal/mol

reactant: N=N/C=N/O[CH2:1][CH2:2][Cl:3]
product: N=N/C=N/O[CH:1]=[CH2:2].[ClH:3]
bonds: broken C1-H4, C2-Cl3; formed Cl3-H4
barrier: 65.7 kcal/mol

reactant: N=N/C=N/O[CH2:1][CH2:2][Cl:3]
product: N=N/C=N/O[CH:1]([CH3:2])[Cl:3]
bonds: broken C1-H4, C2-Cl3; formed C1-Cl3, C2-H4
barrier: 70.7 kcal/mol